Calculated barriers for different R in [R]C=CC=C with methanethiol (addition) (gas phase, electronic energies; relative to separate molecules; lowest routes found; machine-learned potential, ±0.6 kcal/mol)

R = silyl: C=C/C=C/[SiH3].CS → C/C=C\C([SiH3])SC

| R | barrier (kcal/mol) | reaction energy (kcal/mol) |
|---|---|---|
| cyanomethyl | 30 | -20 |
| cyclopropyl | 31 | -18 |
| cyclobutyl | 32 | -19 |
| H | 32 | -20 |
| hydroxymethyl | 33 | -22 |
| silyl | 34 | -20 |